Lowest calculated barriers found (gas phase, no zero-point energy; relative to separate molecules; products apart, ions in contact; closed-shell steps only)

Reactions of CON1CNNC1Br
→ Br.CON1C=NNC1: energy change 41 ± 2 kJ/mol, activation energy 69 ± 2 kJ/mol
→ COC1NNCN1Br: energy change -51 ± 2 kJ/mol, activation energy 166 ± 2 kJ/mol
→ C1=NCNN1.COBr: energy change 39 ± 2 kJ/mol, activation energy 211 ± 3 kJ/mol
→ BrC1=NCNN1.CO: energy change -92 ± 2 kJ/mol, activation energy 260 ± 2 kJ/mol
→ CON1[C][NH2+]NC1.[Br-]: energy change 135 ± 2 kJ/mol, activation energy 352 ± 2 kJ/mol
Reactions of NC1=CC1C/C(N)=C\CCF
→ N[C@@]12[NH2+][C-]3C[C@@H]1[C@@H]2[C@@H]3CCF: energy change 58 ± 3 kJ/mol, activation energy 138 ± 4 kJ/mol
Reactions of C=N/C(N)=N\C.CSc1coso[nH]1
→ CS[C@@]12NOSO[C@@H]1CN=C(N)N2C: energy change -185 ± 4 kJ/mol, activation energy 163 ± 4 kJ/mol
→ C=NC(N)(N=C)C1(SC)COSON1: energy change -30 ± 4 kJ/mol, activation energy 175 ± 4 kJ/mol
→ CS[C@@]12CN=C(N)N(C)[C@@H]1OSON2: energy change -203 ± 4 kJ/mol, activation energy 184 ± 4 kJ/mol
Reactions of CC(Br)CC(=O)Cl
→ CC(Br)C=C=O.Cl: energy change 119 ± 2 kJ/mol, activation energy 205 ± 2 kJ/mol
→ Br.C/C=C/C(=O)Cl: energy change 78 ± 2 kJ/mol, activation energy 227 ± 2 kJ/mol
→ Br.C=CCC(=O)Cl: energy change 97 ± 2 kJ/mol, activation energy 245 ± 2 kJ/mol
→ C=C(O)Cl.C=CBr: energy change 200 ± 2 kJ/mol, activation energy 299 ± 2 kJ/mol
→ CC(CBr)C(=O)Cl: energy change 6 ± 2 kJ/mol, activation energy 312 ± 3 kJ/mol
→ O=C(Cl)CCCBr: energy change 2 ± 2 kJ/mol, activation energy 313 ± 2 kJ/mol
→ CC(Br)/C=C(\O)Cl: energy change 76 ± 2 kJ/mol, activation energy 321 ± 2 kJ/mol
Reactions of CNOC1COC(C)=C1C
→ C=N.CC1=C(C)C(O)CO1: energy change -73 ± 3 kJ/mol, activation energy 246 ± 3 kJ/mol
→ CNO/C(C)=C(\C)C(C)=O: energy change -9 ± 3 kJ/mol, activation energy 296 ± 3 kJ/mol
Reactions of C=C(C)C(C)(O)/C(C)=N\CS
→ C=C(C)C(C)(O)/C(C)=[NH+]\C[S-]: energy change 71 ± 3 kJ/mol, activation energy 135 ± 3 kJ/mol